Lowest calculated barriers found (gas phase, no zero-point energy; products apart; closed-shell steps only; from a machine-learned potential)

reaction, barrier, reaction energy (kcal/mol)
CC(C)(CCO)ON1CC1 -> C/C=N/OC(C)(C)CCO | 54.3 ± 2.1 | -23.5 ± 0.7
CC(C)(CCO)ON1CC1 -> C=NCOC(C)(C)CCO | 64.0 ± 2.1 | -36.2 ± 0.7
CC(C)(CCO)ON1CC1 -> CC(C)=CCO.ON1CC1 | 68.7 ± 0.7 | +21.4 ± 0.7
CC(C)(CCO)ON1CC1 -> C=O.CC(C)(C)ON1CC1 | 94.5 ± 0.7 | +19.4 ± 0.7